Calculated relative energies of isomers, kcal/mol (electronic energies, gas phase; best shapes found)

| isomer | energy |
|---|---|
| CC1(C)C=C(Cl)CS1 | 0.0 |
| CC1CSC/C1=C\Cl | 3.0 ± 0.6 |
| CC1(C)SC/C1=C\Cl | 16.4 ± 0.6 |

| isomer | energy |
|---|---|
| CO[C@@H](CN)[C@H](Br)C#N | 0.0 |
| CO[C@H]1C/C(=N\N)[C@H]1Br | 31.7 ± 0.6 |
| COC1CC(NN)=C1Br | 40.2 ± 0.6 |
| CO[C@@H](C)[C@H](Br)C#[N+][NH-] | 50.9 ± 0.6 |
| CO[C@H]1C/C(=[NH+]\[NH-])[C@H]1Br | 55.2 ± 0.6 |

| isomer | energy |
|---|---|
| CC[C@]1(C)OC([SiH3])=C(C)[C@H]1O | 0.0 |
| CCC(C)/C(O)=C(/C)C(=O)[SiH3] | 7.2 ± 0.8 |
| C/C=C(\C)[C@H](O)[C@H](C)C(=O)[SiH3] | 12.6 ± 0.8 |
| C=C(CC)[C@H](O)[C@@H](C)C(=O)[SiH3] | 14.4 ± 0.8 |
| C=C(CC)C(O)/C(C)=C(\O)[SiH3] | 16.9 ± 0.8 |
| CC[C@]1(C)O[C@H]([SiH3])[C@@]2(C)O[C@H]21 | 17.2 ± 0.8 |

| isomer | energy |
|---|---|
| C=CC1=CNCC(C)N1 | 0.0 |
| C=C[C@]1(N)CN=C[C@@H]1C | 2.6 ± 0.7 |
| C=CC(=N)CN/C=C/C | 13.6 ± 0.7 |
| C=C=C1CNC(CC)N1 | 22.1 ± 0.7 |

| isomer | energy |
|---|---|
| CN(C=S)SSSN | 0.0 |
| CS/C=N/SSSN | 3.4 ± 0.6 |
| CSC1NSSSN1 | 4.7 ± 0.6 |

| isomer | energy |
|---|---|
| C=C1CN(N)C=C1C | 0.0 |
| C=C1C[N+](=N)[CH-]C1C | 16.2 ± 0.6 |
| CC(/C=N/N)=C1CC1 | 21.2 ± 0.6 |
| C=C1CN([NH3+])[C-]=C1C | 69.5 ± 0.6 |

| isomer | energy |
|---|---|
| CCC1=CCCC1=C=CSS | 0.0 |
| CCC1=C(C#CSS)CCC1 | 1.9 ± 0.8 |
| CCC1=C(C=C=S=S)CCC1 | 7.5 ± 0.8 |
| SSC=C=C1CCCC12CC2 | 11.8 ± 0.8 |
| CC[C@]12C[C@H]1CC2=C=CSS | 33.8 ± 0.8 |

| isomer | energy |
|---|---|
| C=N/C=N\C#N | 0.0 |
| C=N/C=N/C#N | 0.0 |
| N=C=NC1C=N1 | 25.6 ± 0.4 |
| N#CN1C2CN21 | 56.7 ± 0.4 |

| isomer | energy |
|---|---|
| S=C=CCS | 0.0 |
| S/C=C1\CS1 | 4.5 ± 0.4 |
| C=C=C(S)S | 12.2 ± 0.4 |
| SC#CCS | 13.9 ± 0.4 |
| S[C]/C=C\S | 34.7 ± 0.4 |
| S[C]C1CS1 | 38.0 ± 0.4 |

| isomer | energy |
|---|---|
| CC1=CC(C)=NC1 | 0.0 |
| C/C=C1/C=NC1C | 33.0 ± 0.5 |
| C=NC(C)=C=CC | 42.9 ± 0.5 |
| C=NC(C)C#CC | 43.0 ± 0.5 |
| C=NC1(C)C=C1C | 58.8 ± 0.5 |
| CC1C#CCCN1 | 63.5 ± 0.5 |
| C=C=C1C(C)N1C | 67.5 ± 0.5 |
| CC1=C2C(C)N2C1 | 92.2 ± 0.5 |